Isomers, calculated energies in kJ/mol (gas phase, electronic energies; best shapes found; ±2 kJ/mol)

CNC(C)C(=O)O < CNC(C)(O)C=O < C/N=C(\C)C(O)O < C=C(NC)C(O)O < CN[C@]1(C)O[C@@H]1O
0, 74, 77, 92, 141

C=C(Br)CC(=O)O < C=C1COC1(O)Br < O=C1CC1(Br)CO < O[C@]12C[C@@]1(Br)CO2
0, 151, 188, 217

NC(N)CN(S)NS < NC(N)C[NH+]([S-])NS < NC(N)C[NH+](S)N[S-]
0, 29, 105

C/C=C/C(=N)CN < C/C=C/C1(N)CN1 < CC1C=C(CN)N1 < CC1C=C([NH-])C[NH2+]1
0, 73, 81, 150

C/[N+]([SiH3])=C1/O[BH2-]CO1 < C[N+]1([SiH3])C[BH2-]OC1=O < C[N+]1([SiH3])[BH2-]COC1=O < BCOC(=O)N(C)[SiH3] < BCO/C(=N\C)O[SiH3]
0, 27, 35, 83, 131

CC(=S)OC(C)NCO < CC(=S)OCNC(C)O < C[C@H]1NCO[C@@](C)(S)O1
0, 2, 7